Isomers by computed energy, kcal/mol (gas phase, electronic energies; best shapes found; ±0.8 kcal/mol)

isomer,energy
O=C1NB(OC=S)C(=C=S)O1,0
O=CSB1NC(=O)OC1=C=S,6
O=C=NB(SC=O)C(O)=C=S,19
O=CSB1N=C(O)OC1=C=S,25
O=CSB1C#CSOC(=O)N1,52